Loss of carbon monoxide, calculated barrier and reaction energy (gas phase, no zero-point energy; products apart; closed-shell steps only; machine-learned potential)

barrier, reaction energy in kcal/mol
C[C@H]1CSC(=O)[Si@]1(C)O → C[C@H]1CS[Si@]1(C)O.[C-]#[O+]: 27.9 ± 0.6, -2.1 ± 0.6
CCC(=N)PC(N)=O → CCC(=N)PN.[C-]#[O+]: 64.0 ± 0.6, +11.2 ± 0.6
CN[C@H]1SSC(=O)C[C@@H]1O → CN[C@H]1SSC[C@@H]1O.[C-]#[O+]: 75.5 ± 2.1, +12.2 ± 0.7
CCN(C=O)/C(C)=C(/C)F → CCN/C(C)=C(/C)F.[C-]#[O+]: 83.6 ± 0.7, +13.0 ± 0.7
O=C1CCO[SiH2]O1 → C1CO[SiH2]O1.[C-]#[O+]: 101.8 ± 0.6, +25.4 ± 0.5
C[Si](C)(C)/C=C(\O)CCC(=O)O → C[Si](C)(C)/C=C(\O)CCO.[C-]#[O+]: 115.4 ± 0.8, +27.7 ± 0.8